Computed reactions, easiest found (electronic energies, gas phase; products apart; closed-shell steps only)

CC(C)(C#CCF)CCl
1. C=C=C(F)C(C)(C)CCl; barrier 271 ± 3 kJ/mol; ΔE -1 ± 3 kJ/mol
2. CC(C)(Cl)CC#CCF; barrier 292 ± 3 kJ/mol; ΔE -15 ± 3 kJ/mol
3. CCC(C)(Cl)C#CCF; barrier 307 ± 3 kJ/mol; ΔE +3 ± 3 kJ/mol
4. CC(C)(CCl)C1=C(F)C1; barrier 334 ± 9 kJ/mol; ΔE +90 ± 3 kJ/mol
5. C#CCF.CC(C)=CCl; barrier 438 ± 3 kJ/mol; ΔE +109 ± 3 kJ/mol

* * *

N#Cc1ccc(CC(CO)C(=O)O)cc1
1. C=O.N#Cc1ccc(CC=C(O)O)cc1; barrier 202 ± 4 kJ/mol; ΔE +203 ± 4 kJ/mol

* * *

CC1[SiH2]CP2CC(CC#N)=C12
1. C=C(CC#N)C1=PC[SiH2]C1C; barrier 85 ± 3 kJ/mol; ΔE -27 ± 3 kJ/mol
2. CC1=C2P(C[SiH2]1)CC21CC1=N; barrier 274 ± 3 kJ/mol; ΔE +159 ± 3 kJ/mol
3. C[SiH2]C(C)C1=C(CC#N)C=P1; barrier 349 ± 4 kJ/mol; ΔE +143 ± 3 kJ/mol